Addition: 15 computed examples (gas phase, no zero-point energy; relative to separate molecules; closed-shell steps only)

barrier, reaction energy in kJ/mol
C=C(Br)C1=NC1.SC1=CNO1 → C[C@@](Br)(C1=NC1)[C@H]1NOC1=S: 68 ± 3, -192 ± 3
C=C1C(O)N1O.S=C=CS → C=C1C(O/C(S)=C/S)N1O: 110 ± 3, -67 ± 3
C=C=C1OCS1.CC1CC=NP1 → C/C(=C1\OCS1)P1N=CCC1C: 115 ± 4, -223 ± 4
BrC1=CCS1.CC1=NCC=C1 → C[C@@]1([C@@]2(Br)CCS2)C=CC=N1: 117 ± 3, -110 ± 3
FC1=COCO1.N=CC(O)=S → N=CC(=S)OC1(F)COCO1: 119 ± 3, -121 ± 3
C/C=C/S[SiH3].N=CPCN → C=C[C@@H](S[SiH3])[C@@H](N)PCN: 126 ± 3, -75 ± 3
C=C(C)/C=C/Cl.C=CN(C)PF → C=CN(C)P(F)C(Cl)C=C(C)C: 146 ± 9, -116 ± 4
CC1=NC1(C)C.O=c1soc2csson12 → C=C1N(C23CSSON2C(=O)SO3)C1(C)C: 161 ± 5, -64 ± 5
C=C/C=C(/C)F.FC(S)Br → C/C(F)=C/[C@@H](C)S[C@H](F)Br: 175 ± 9, -90 ± 3
BCB(O)C#C.CC1OCCP1 → BCB(O)C(=C)P1CCOC1C: 177 ± 4, -150 ± 4
Cc1cnoc1O.SC1C=CC1 → Cc1cnoc1O[C@H]1C[C@@H](S)C1: 194 ± 4, -90 ± 4
CNP(C)S.S=C(Cl)C1CS1 → CN(S[C@@H](Cl)[C@@H]1CS1)P(C)S: 201 ± 3, -43 ± 3
CCC#CNC.CN(O)C(=O)Br → CCC(=C=NC)OC(Br)N(C)O: 215 ± 4, -14 ± 4
C=COC(F)=S.CNC=N → CN/C=N\C(C)OC(F)=S: 262 ± 3, -75 ± 3
C=C=C/C=C/C.O=NC1CN1 → C=C=CC[C@@H](C)N1C[C@@H]1N=O: 301 ± 3, -65 ± 3